Calculated reactions, lowest barriers found (gas phase, no zero-point energy; products apart; closed-shell steps only; machine-learned potential)

COC(CC(C)(C)C)(OC)C(F)F
1. CO.CO/C(=C\C(C)(C)C)C(F)F; reaction energy 19.9 ± 0.9 kcal/mol; activation energy 68.3 ± 0.9 kcal/mol
2. C=O.COC(CC(C)(C)C)C(F)F; reaction energy 11.9 ± 0.9 kcal/mol; activation energy 90.4 ± 2.2 kcal/mol
3. CC(F)F.COC(=O)CC(C)(C)C; reaction energy -25.1 ± 0.9 kcal/mol; activation energy 113.0 ± 2.2 kcal/mol

COC(O)(CB(O)O)OC
1. CO.COC(=O)CB(O)O; reaction energy -1.0 ± 0.7 kcal/mol; activation energy 36.8 ± 0.7 kcal/mol
2. COC(=CB(O)O)OC.O; reaction energy 15.4 ± 0.7 kcal/mol; activation energy 62.0 ± 0.7 kcal/mol
3. CB(O)O.COC(=O)OC; reaction energy -3.6 ± 0.7 kcal/mol; activation energy 73.8 ± 0.7 kcal/mol
4. COC.O=C(O)CB(O)O; reaction energy -1.4 ± 0.7 kcal/mol; activation energy 77.0 ± 0.7 kcal/mol
5. COB(O)CC(O)(O)OC; reaction energy 1.8 ± 0.7 kcal/mol; activation energy 89.3 ± 0.8 kcal/mol
6. COC(C)(O)OCB(O)O; reaction energy 1.6 ± 0.7 kcal/mol; activation energy 90.9 ± 0.7 kcal/mol

COC(CNC(C)=O)OC
1. COC(C/N=C(\C)O)OC; reaction energy 14.4 ± 0.7 kcal/mol; activation energy 50.5 ± 0.7 kcal/mol
2. C=C(O)NCC(OC)OC; reaction energy 27.1 ± 0.7 kcal/mol; activation energy 67.5 ± 0.7 kcal/mol
3. C.COC(CN=C=O)OC; reaction energy 17.9 ± 0.7 kcal/mol; activation energy 88.2 ± 0.7 kcal/mol
4. C.COC(=O)CNC(C)=O; reaction energy -18.8 ± 0.7 kcal/mol; activation energy 94.3 ± 0.7 kcal/mol
5. C=C(OC)OC.CC(N)=O; reaction energy 18.7 ± 0.7 kcal/mol; activation energy 100.8 ± 0.7 kcal/mol

COC(Cc1ccc(C#N)cc1)OC
1. C.COC(=O)Cc1ccc(C#N)cc1; reaction energy -18.5 ± 1.0 kcal/mol; activation energy 92.0 ± 2.2 kcal/mol

COCC(CC(C)=O)(OC)OC
1. C=C(O)CC(COC)(OC)OC; reaction energy 10.8 ± 0.5 kcal/mol; activation energy 68.3 ± 0.5 kcal/mol
2. COCC(/C=C(/C)O)(OC)OC; reaction energy 6.8 ± 0.5 kcal/mol; activation energy 72.5 ± 0.5 kcal/mol
3. COC[C@]1(OC)C[C@](C)(O)CO1; reaction energy -8.1 ± 0.5 kcal/mol; activation energy 85.8 ± 0.5 kcal/mol
4. C=C=O.COCC(C)(OC)OC; reaction energy 28.1 ± 0.5 kcal/mol; activation energy 94.0 ± 0.5 kcal/mol
5. COC.COC(=CC(C)=O)OC; reaction energy 19.9 ± 0.5 kcal/mol; activation energy 105.3 ± 0.5 kcal/mol
6. CCOC.COC(=O)CC(C)=O; reaction energy -14.3 ± 0.5 kcal/mol; activation energy 120.3 ± 2.1 kcal/mol

COC(C)(OC)c1ccc(N)cc1
1. CO[C@]1(C)OC[C@H]2C=C(N)CC=C21; reaction energy 12.1 ± 0.9 kcal/mol; activation energy 90.9 ± 0.9 kcal/mol